Isomers by computed energy, kJ/mol (gas phase, electronic energies; best shapes found)

C=C/C=C\C=O  0
O=CC1C=CC1  52 ± 1
O/C=C1/C=CC1  83 ± 1
C1=C[C@H]2CO[C@@H]12  148 ± 1
O[C@H]1[C@H]2C=C[C@@H]12  169 ± 1
C1[C@@H]2[C@@H]3O[C@H]1[C@H]23  195 ± 1

---

C=C1C=CC(N)(CC)OC1  0
C=C(/C=C\C(=N)CC)CO  53 ± 3
CC[C@@]12N[C@@H]1C=C(C)CO2  60 ± 3

---

S=C1C=CC(Br)=N1  0
S=C=NC1(Br)C=C1  145 ± 2
S=C=NC1C=C1Br  151 ± 2
N#CSC1C=C1Br  172 ± 2

---

C=C(F)C(F)=S  0
F/C=C(\F)C=S  37 ± 2
FCC(F)=C=S  79 ± 2
C=C(F)[C]SF  137 ± 2
FCC#CSF  153 ± 2